CC(=O)/C=C\O with 6 partners: lowest calculated barriers found (gas phase, no zero-point energy; reactants and products apart; ±0.02 eV)

1-methoxybutadiene: CO[C@H]1C=CC[C@@H](O)[C@H]1C(C)=O, barrier 1.00 eV, ΔE -1.14 eV
dimethylamine: C/C(O)=C/C(O)N(C)C, barrier 1.04 eV, ΔE -0.27 eV
pyridine: CC(=O)[C@H](C=O)[C@H]1C=CC=CN1, barrier 1.12 eV, ΔE 0.53 eV
isoprene: CC(=O)[C@H]1CC(C)=CC[C@H]1O, barrier 1.20 eV, ΔE -1.39 eV
pyrrole: C/C(O)=C/C=O.c1cc[nH]c1, barrier 1.73 eV, ΔE 0.01 eV
hydrogen sulfide: CC(=O)CC(O)S, barrier 1.78 eV, ΔE -0.38 eV